Computed reactions and their energies (electronic energies, gas phase; from a machine-learned potential, ±0.5 kcal/mol)

COC1=NC1CO

| product | reaction energy (kcal/mol) | kind |
|---|---|---|
| CO[C@]12N[C@H]1CO2 | 10.6 |  |
| COC(C#N)CO | -30.1 |  |